Lowest calculated barriers found (gas phase, no zero-point energy; products apart; closed-shell steps only)

product, reaction energy, barrier (kJ/mol)

**CO[C@H]1[C@H]2[C@@H](O)[C@@H]12**
CO[C@@H]1C[C@@H]1C=O	-99 ± 1	167 ± 1

**F[C@@H]1[C@@H]2[C@@H](c3ccco3)[C@H]12**
F/C=C/C=C/c1ccco1	-116 ± 3	231 ± 3
F[C@@H]1C=C[C@H]1c1ccco1	-58 ± 3	237 ± 3
F[C@@H]1[C@@H]2C=C3C=C[C@@H](O3)[C@H]12	146 ± 3	312 ± 3  ([1,5] shift of a group)

**CS[C@H]1[C@@H]2[C@@H](C(C)C)[C@H]12**
CS[C][C@@H]1C[C@H]1C(C)C	75 ± 3	242 ± 3

**COC[C@H]1[C@@H]2[C@H]1[C@H]2[C@@H]1CO1**
COC[C@H]1[C@H]2[C@H](CC=O)[C@@H]12	-92 ± 2	242 ± 9

**CS(=O)(=O)[C@H]1[C@@H]2[C@@H](CCO)[C@@H]21**
CS(=O)(=O)/C=C/C=C/CCO	-116 ± 3	254 ± 9
CS(=O)(=O)C1C=C(CCO)C1	-87 ± 3	257 ± 3
C=S(=O)(O)C1C2C(CCO)C21	192 ± 3	260 ± 3  ([1,3] hydrogen shift)
C=C[C@@H]1[C@@H]2[C@H]1[C@H]2S(C)(=O)=O.O	48 ± 3	292 ± 3  (loss of water)
CS(=O)(O)=C1C2C(CCO)C12	240 ± 3	297 ± 3  ([1,3] hydrogen shift)

**OC[C@@H]1[C@@H]2[C@@H](B(O)O)[C@H]12**
OC/C=C\C=C/B(O)O	-121 ± 3	180 ± 3